Ring closure (ring of 3), calculated reaction energy and barrier (gas phase, no zero-point energy; closed-shell steps only)

reaction energy, barrier in kJ/mol
CB1C=NCNO1>>C[B-]12C=NC[NH+]1O2  16 ± 2  75 ± 2
C/C(N)=C\Cl>>C[C-]1[NH2+]C1Cl  275 ± 2  313 ± 2
CC1=[S+]C([S-])=C(F)C1=S>>CC12SC(=S)C(F)=C1S2  81 ± 9  87 ± 9
CC1=[S+]C([S-])=C(F)C1=S>>C[C@@]12SC(=S)[C@]1(F)C2=S  119 ± 9  128 ± 9
CC1=[S+]C([S-])=C(F)C1=S>>CC1=C2SC2(F)C(=S)S1  106 ± 9  138 ± 9